Reactions found by calculation (electronic energies, gas phase; products apart; ±0.6 kcal/mol)

reactant: CC1=[C:1](CF)[C:2]1(C)[F:3]
product: CC1=[C:2](C)[C:1]1(CF)[F:3]
bonds: broken C2–F3; formed C1–F3
reaction energy: -1 kcal/mol
barrier: 39 kcal/mol

reactant: CC1=C([CH2:1]F)[C:2]1(C)[F:3]
product: CC1=[C:2](C)C1=[CH:1]F.[FH:3]
bonds: broken C1–H4, C2–F3; formed F3–H4
reaction energy: 22 kcal/mol
barrier: 42 kcal/mol

reactant: CC1=C(CF)[C:1]1([CH3:2])[F:3]
product: CC1=C(CF)[C:1]1=[CH2:2].[FH:3]
bonds: broken C1–F3, C2–H4; formed F3–H4
reaction energy: 23 kcal/mol
barrier: 42 kcal/mol

reactant: CC1(F)C([CH3:1])=C1[CH2:2][F:3]
product: CC1(F)C(=[CH2:1])C1=[CH2:2].[FH:3]
bonds: broken C1–H4, C2–F3; formed F3–H4
reaction energy: 19 kcal/mol
barrier: 68 kcal/mol